Lowest calculated barriers found (electronic energies, gas phase; reactants and products apart; closed-shell steps only; machine-learned potential)

reaction, barrier, reaction energy (kcal/mol)
CCCCC(C)B(C)N >> CCCCB(N)C(C)C  79.1 ± 0.6  2.9 ± 0.6
CCCCC(C)B(C)N >> C.CCCCC(C)B=N  81.0 ± 0.7  31.6 ± 0.6
N[C@@H](CO)[C@H]1NS[C@@H]1CF >> N[C@@H](CO)[C@H]1NSC[C@@H]1F  46.9 ± 0.7  -19.7 ± 0.7
N[C@@H](CO)[C@H]1NS[C@@H]1CF >> FCC=S.N=CC(N)CO  68.1 ± 2.1  9.2 ± 0.7
N[C@@H](CO)[C@H]1NS[C@@H]1CF >> C=C1SN[C@@H]1[C@@H](N)CO.F  68.7 ± 0.7  7.8 ± 0.7
N[C@@H](CO)[C@H]1NS[C@@H]1CF >> C=C(N)[C@H]1NS[C@@H]1CF.O  75.7 ± 0.7  7.5 ± 0.7
CC(C#COC1=CC1)C(O)O >> C=C1C=C(C(C)C(O)O)[C]O1  33.7 ± 0.5  -49.7 ± 0.4
CC(C#COC1=CC1)C(O)O >> CC(C#COC1=CC1)C=O.O  47.2 ± 0.5  10.7 ± 0.5
CC(C#COC1=CC1)C(O)O >> C/C(C#COC1=CC1)=C\O.O  69.6 ± 0.5  15.1 ± 0.4
CCC(O)=C=C=C(S)N=S >> CCC(O)=C=C1S2=NC12S  12.0 ± 2.1  -15.9 ± 2.1
CCSC(C)C(N)=C=CCl >> C#CC(=N)C(C)SCC.Cl  29.6 ± 0.7  19.0 ± 0.7
CCSC(C)C(N)=C=CCl >> CCSC(C)C(=N)/C=C\Cl  55.3 ± 0.7  -13.0 ± 0.7
CCSC(C)C(N)=C=CCl >> C=CSCC.NC#CCCl  63.1 ± 0.7  32.8 ± 0.7
O=C=C1CCC1=C=O >> O=C1[C@]23CC[C@]12C3=O  44.7 ± 0.4  35.5 ± 0.5
O=C=C1CCC1=C=O >> O=C1OC=C2CC=C12  76.7 ± 0.3  -2.8 ± 0.3
C#C[C@@H]1O[C@@H]1O.CC1NC=C1N >> C[C@@H]1N=C[C@]1(N)/C=C/[C@@H]1O[C@@H]1O  28.2 ± 0.8  -47.0 ± 0.8
NC1(C(=S)SN=C=O)CC1 >> NC1=C([S-])[S+](N=C=O)CC1  32.5 ± 2.1  7.2 ± 2.2
NC1(C(=S)SN=C=O)CC1 >> N#COSC(=S)C1(N)CC1  51.7 ± 0.7  33.4 ± 0.7
NC1(C(=S)SN=C=O)CC1 >> O=C1NSC(=S)C2(CC2)N1  56.6 ± 0.7  -11.9 ± 0.7
NC1(C(=S)SN=C=O)CC1 >> O=C=NS.S=C1NC12CC2  79.7 ± 0.7  60.8 ± 0.7